Isomers, calculated energies in kcal/mol (gas phase, electronic energies; best shapes found; machine-learned potential, ±0.7 kcal/mol)

CC(=O)CC1CCC(=O)N1  0.0
C/C(O)=C/C1CCC(=O)N1  11.9
CC(=O)CC1CCC(O)=N1  12.3
CC(=O)CC1CC=C(O)N1  26.5
CC(=O)C[C@@H](N)[C@H]1CC1=O  55.4
C[C@@]1(O)C[C@H]2CCC(=N2)O1  69.1

CC(C)SPCC(=N)N  0.0
CC(S)CPCC(=N)N  11.7
CC(S)CPC=C(N)N  15.4
CC(S)CP/C=C(\[NH-])[NH3+]  56.1

N/C=C1\CCSC1  0.0
NCC1C=CSC1  2.0
C=C(CN)CC=S  21.0

NC/C(N)=C\CC=C=O  0.0
NC[C@@H](N)[C@H]1CC1=C=O  17.9
N=C(CN)C1C/C1=C\O  19.8
NC/C(N)=C\CC#CO  30.4

CC(C)(N)[C@@]1(S)CC[C@@H](S)C1  0.0
CC(S)CCC(=S)C(C)(C)N  9.6
CCC(S)CC(=S)C(C)(C)N  10.1
CCC(S)(CC=S)C(C)(C)N  17.1
CC(C)(N)C(C)(S)CCC=S  17.4

CO[C@@]1(C)N=C(C)S[C@@H]1C  0.0
COC1(C)CCSC(C)=N1  3.0
C=CC(C)(/N=C(/C)S)OC  28.2
C=CC(C)(NC(=C)S)OC  38.4